Calculated barriers (electronic energies, gas phase; closed-shell steps only; from a machine-learned potential, ±0.6 kcal/mol)

Start: CC(=O)C1C=CC(c2ccccc2)=C[CH+]1
- C=C(O)C1C=CC(c2ccccc2)=C[CH+]1: Ea = 74.2 kcal/mol  ([1,3] hydrogen shift)

---

Start: CCC(=O)CCCCl
- C=CCC(=O)CC.Cl: Ea = 61.8 kcal/mol  (loss of hydrogen chloride)
- C=C(O)CC.C=CCl: Ea = 67.0 kcal/mol
- CC/C(O)=C/CCCl: Ea = 73.5 kcal/mol  ([1,3] hydrogen shift)
- CC.O=C=CCCCl: Ea = 89.3 kcal/mol  (loss of ethane)
- CC=C=O.CCCCl: Ea = 91.1 kcal/mol

---

Start: C=CSC1=CC1SC=O
- C=CSC1=CC1OC=S: Ea = 29.1 kcal/mol  ([3,3] sigmatropic shift)
- C=CSC1C=C1.O=C=S: Ea = 42.2 kcal/mol
- C=CSC1=CC1.O=C=S: Ea = 56.0 kcal/mol
- C[C@@H]1S[C@@]12C=C2SC=O: Ea = 56.2 kcal/mol